Computed reactions and their energies (electronic energies, gas phase; ±0.5 kcal/mol)

reactant: C=CO[C@]1(O)C(=C)[C@H]1C
product: CC1C(O)=C1CCC=O
reaction energy: -3 kcal/mol